Calculated reactions, lowest barriers found (gas phase, no zero-point energy; ±0.6 kcal/mol)

reactant: CCCO[C@]1(F)O[C@H]1C
product: CCCOC(=O)C(C)F
barrier: 49.9 kcal/mol
reaction energy: -29.8 kcal/mol

reactant: CCCO[C@]1(F)O[C@H]1C
product: CCCOC(F)C(C)=O
barrier: 53.1 kcal/mol
reaction energy: -15.9 kcal/mol

reactant: CCCO[C@]1(F)O[C@H]1C
product: CCCOC(C)(F)C=O
barrier: 54.2 kcal/mol
reaction energy: -13.4 kcal/mol

reactant: CCCO[C@]1(F)O[C@H]1C
product: C=CC(O)(F)OCCC
barrier: 54.9 kcal/mol
reaction energy: -13.0 kcal/mol